Loss of methanethiol, calculated barrier (gas phase, no zero-point energy; closed-shell steps only; from a machine-learned potential, ±0.5 kcal/mol)

(barrier; kcal/mol)
C[SiH2]/N=C/SC>>CS.[C-]#[N+][SiH2]C  59
CSC(O)(S)C1=CN1>>CS.OC(=S)C1=CN1  37
CSC(O)(S)C1=CN1>>CS.O/C(S)=C1C=N\1  34
CCC1=CC(C)(SC)C1>>C=C1C=C(CC)C1.CS  64
O=C(F)C(S)CS>>CS.O=C(F)C=S  86
CSC(N)(F)SC>>CS.CSC(=N)F  53